Calculated relative energies of isomers, kcal/mol (gas phase, electronic energies; best shapes found; ±0.6 kcal/mol)

CC(Cl)=C=C1CN=C1O  0.0
C=NC(O)=C=C=C(C)Cl  10.3
CC1(Cl)C#CC(O)=NC1  14.1
C=[NH+]C([O-])=C=C=C(C)Cl  21.4